Calculated reaction path (gas phase, electronic energies; from a machine-learned potential, ±2 kcal/mol)

NC(=O)[C@H]1C[C@H]1N=S → N/C([O-])=C\CC=[N+]=S (ring opening)

Reactant (Å):
N 0.563 -1.806 0.007
C -0.662 -1.228 0.069
O -1.681 -1.827 -0.218
C -0.737 0.190 0.547
C 0.414 1.079 0.893
C -0.353 1.373 -0.360
N 0.128 1.141 -1.679
S 1.546 0.509 -1.933
H 1.406 -1.300 0.196
H 0.616 -2.745 -0.343
H -1.668 0.357 1.068
H 1.417 0.706 0.741
H 0.293 1.758 1.722
H -1.079 2.172 -0.353

Transition state (Å), 13.5 kcal/mol above it:
N 0.422 -1.800 -0.279
C -0.728 -1.365 0.291
O -1.690 -2.090 0.499
C -0.793 0.029 0.768
C 0.285 0.994 0.918
C -0.103 1.564 -0.440
N 0.672 1.521 -1.490
S 1.994 0.652 -1.760
H 1.105 -1.154 -0.655
H 0.400 -2.736 -0.645
H -1.788 0.320 1.075
H 1.296 0.595 0.868
H 0.148 1.710 1.721
H -1.013 2.141 -0.514

Product (Å), at 8.1 kcal/mol:
N 0.154 -1.707 -0.457
C -0.858 -1.391 0.399
O -1.750 -2.185 0.674
C -0.832 -0.064 1.017
C 0.213 0.933 0.808
C 0.069 1.607 -0.577
N 0.995 1.534 -1.436
S 2.399 0.793 -1.573
H 0.847 -1.052 -0.778
H 0.113 -2.611 -0.890
H -1.700 0.160 1.619
H 1.221 0.496 0.795
H 0.167 1.713 1.566
H -0.834 2.155 -0.811

Bond lengths, start to saddle to product (Å; atoms in order): C4–C6 1.54, 2.07, 2.48